Isomers by computed energy, kJ/mol (gas phase, no zero-point energy; best shapes found)

CC1(PCO)CC1 < CC/C=P/COC < C=CCPCOC < COCPC1CC1
0, 21 ± 2, 29 ± 2, 45 ± 2

CCCC/C=C/C(=O)O < CCCC/C=C\C(=O)O < CCCCC=C=C(O)O
0, 8 ± 2, 191 ± 2

CSC1SNC1=O < C/[S+]=C/C([O-])=N/S < C[S+]=C=C([O-])NS
0, 117 ± 9, 163 ± 2

N#Cc1ccc(PCB(O)O)cc1 < N#CC1=CCC2(C=C1)OB(O)CP2 < N#CC1=C[C@@H]2OB(O)CP[C@H]2C=C1
0, 108 ± 4, 112 ± 4